Addition: 6 computed examples (electronic energies, gas phase; relative to separate molecules; closed-shell steps only; machine-learned potential, ±0.8 kcal/mol)

barrier, reaction energy in kcal/mol
B/C(C)=C(\C)F.CC(O)(O)Cl | B[C@H](C)[C@@](C)(F)O[C@@](C)(O)Cl | 42 | -11
C#N.CSC(=O)CC(F)(F)F | C=NO/C(=C\C(F)(F)F)SC | 71 | 50
C=CN(C)C.CSC(=O)CC#N | CS/C(=C\C#N)OCCN(C)C | 47 | 4
C=P.CSC(=O)CCO | C=PC(O)(CCO)SC | 44 | -1
C=CC(=C)OC.C=CCCC(=O)SC | C=C(CCC/C=C/CC(=O)SC)OC | 34 | -23
CN.CSC(=O)CS | CSC(O)(CN)CS | 78 | -11